[R]C1COC(=O)C1: calculated barriers against R (electronic energies, gas phase; closed-shell steps only; lowest routes found; from a machine-learned potential, ±0.5 kcal/mol)

R = propargyl: C#CCC1COC(=O)C1 → C#CCC(=C)CC(=O)O

| R | barrier (kcal/mol) | reaction energy (kcal/mol) |
|---|---|---|
| dihydroxyboryl | 80.9 | 3.7 |
| aminomethyl | 85.3 | 5.9 |
| propargyl | 86.9 | 6.3 |
| dimethylamino | 87.9 | 3.0 |
| bromo | 90.4 | 7.1 |
| fluoro | 94.4 | 6.1 |